[R]CS(=O)(=O)Cl with methanethiol: computed barriers for 6 substituents R (gas phase, no zero-point energy; reactants and products apart; lowest routes found; from a machine-learned potential, ±0.7 kcal/mol)

R = cyclopropyl: CS.O=S(=O)(Cl)CC1CC1 → CSS(=O)(=O)CC1CC1.Cl

barrier, reaction energy (kcal/mol)
dihydroxyboryl: 43.5, -2.8
isopropyl: 38.8, -4.1
dimethylphosphino: 40.3, -5.3
difluoromethyl: 39.3, -1.6
cyclopropyl: 38.2, -5.5
ethynyl: 41.8, -3.8